Computed reactions, easiest found (electronic energies, gas phase; relative to separate molecules; closed-shell steps only; machine-learned potential, ±0.8 kcal/mol)

reaction, reaction energy, barrier (kcal/mol)
NC(=O)CNO.NCOCO>>NCOCOC(N)(O)CNO  5.1  43.3